Calculated start, saddle point and product (gas phase, no zero-point energy; from a machine-learned potential, ±2 kJ/mol)

C=C(N)CN=C=O → NC1C=NC(=O)C1

13
reactant, positions in Å
C 1.23 -0.53 -0.61
C 0.06 -0.64 0.02
N -0.19 -1.53 1.07
C -1.16 0.14 -0.42
N -0.99 1.58 -0.34
C -0.02 2.28 -0.20
O 0.83 3.07 -0.07
H 1.32 0.10 -1.49
H 2.11 -1.07 -0.28
H 0.64 -1.94 1.46
H -0.80 -1.16 1.78
H -2.01 -0.13 0.19
H -1.41 -0.12 -1.45

13
transition state, 189 kJ/mol above the reactant
C 0.55 -0.56 -0.78
C 0.08 -0.14 0.57
N 0.51 -0.60 1.74
C -0.76 1.00 0.32
N -0.75 1.46 -0.97
C -0.02 0.57 -1.70
O 0.19 0.57 -2.90
H 0.19 -1.54 -1.11
H 1.64 -0.57 -0.80
H 0.82 -1.56 1.82
H 0.25 -0.13 2.59
H -1.13 1.62 1.13
H -1.43 -0.06 0.43

13
product, -13 kJ/mol relative to the reactant
C 0.40 -0.61 -0.80
C -0.27 -0.28 0.53
N 0.65 -0.35 1.66
C -0.69 1.15 0.29
N -0.56 1.62 -0.89
C 0.01 0.56 -1.69
O 0.15 0.63 -2.88
H 0.09 -1.55 -1.25
H 1.48 -0.61 -0.68
H 0.97 -1.30 1.79
H 0.17 -0.09 2.52
H -1.09 1.77 1.08
H -1.17 -0.89 0.66

Bond lengths, start to saddle to product (Å; atoms in order): C4-H13 1.09, 1.26, 2.13; C1-C6 3.10, 1.57, 1.53; C2-H13 2.14, 1.52, 1.10


CN1CCNC=N1 → C/N=N/C=N.C=C (retro-[4+2] cycloaddition)

16
reactant, positions in Å
C -0.49 1.36 1.75
N 0.20 0.58 0.73
C -0.48 -0.68 0.45
C 0.38 -1.50 -0.49
N 0.81 -0.64 -1.58
C 0.59 0.72 -1.49
N 0.32 1.37 -0.43
H -0.48 0.80 2.68
H -1.53 1.57 1.47
H 0.03 2.30 1.87
H -0.63 -1.21 1.39
H -1.46 -0.49 -0.01
H 1.25 -1.88 0.05
H -0.18 -2.34 -0.88
H 0.78 -1.02 -2.51
H 0.72 1.28 -2.41

16
transition state, 270 kJ/mol above the reactant
C -0.53 1.54 1.63
N 0.29 0.82 0.63
C -0.59 -1.09 0.63
C -0.04 -1.79 -0.42
N 1.36 -0.45 -1.32
C 0.76 0.70 -1.53
N 0.14 1.38 -0.52
H -0.63 0.91 2.51
H -1.50 1.82 1.23
H 0.02 2.44 1.90
H -0.24 -1.26 1.64
H -1.58 -0.66 0.53
H 0.76 -2.49 -0.24
H -0.59 -1.90 -1.34
H 1.59 -0.87 -2.22
H 0.60 1.13 -2.51

16
product, 169 kJ/mol relative to the reactant
C -0.01 1.89 1.01
N 0.94 1.25 0.10
C -1.64 -1.86 1.54
C -1.05 -1.51 0.40
N 1.73 -0.69 -1.73
C 1.41 0.51 -1.95
N 0.52 1.20 -1.06
H -0.28 1.14 1.75
H -0.89 2.25 0.48
H 0.51 2.70 1.52
H -1.08 -2.29 2.36
H -2.70 -1.72 1.69
H 0.01 -1.65 0.23
H -1.61 -1.08 -0.41
H 2.30 -1.04 -2.50
H 1.67 1.10 -2.82

Changing bonds at start, saddle and product (Å; atoms numbered as listed): N2-C3 1.45, 2.10, 4.29; C4-N5 1.45, 2.14, 3.60